Calculated reactions, lowest barriers found (electronic energies, gas phase; reactants and products apart; ±0.03 eV)

Reactant: BN(CC(=S)C(C)N)OC
Product: CON1BS[C@H]([C@@H](C)N)C1
Barrier: 1.50 eV
Reaction energy: -1.67 eV

Reactant: BN(CC(=S)C(C)N)OC
Product: CC(N)C1=[S+][BH2-]N=C1.CO
Barrier: 1.81 eV
Reaction energy: -0.97 eV

---

Reactant: N[C@H]1CN[C@H](O)[C@@H](N)C1
Product: NC[C@H](N)C[C@H](N)C=O
Barrier: 1.90 eV
Reaction energy: 0.47 eV

Reactant: N[C@H]1CN[C@H](O)[C@@H](N)C1
Product: N[C@H]1CN=C[C@@H](N)C1.O
Barrier: 2.37 eV
Reaction energy: 0.63 eV

Reactant: N[C@H]1CN[C@H](O)[C@@H](N)C1
Product: NC1=CNCC(N)C1.O
Barrier: 2.64 eV
Reaction energy: 0.58 eV

Reactant: N[C@H]1CN[C@H](O)[C@@H](N)C1
Product: N[C@@H]1[CH-][C@H]([NH3+])[C@@H](O)NC1
Barrier: 3.16 eV
Reaction energy: 3.05 eV

Reactant: N[C@H]1CN[C@H](O)[C@@H](N)C1
Product: NCCC(N)CNC=O
Barrier: 3.62 eV
Reaction energy: -0.11 eV

Reactant: N[C@H]1CN[C@H](O)[C@@H](N)C1
Product: C[C@H](N)[C@@H](O)NCC=N
Barrier: 4.53 eV
Reaction energy: 0.67 eV

---

Reactant: CN1OC=C1CCO.SC1CO1
Product: CN1O[C@H](S[C@H]2CO2)[C@H]1CCO
Barrier: 1.74 eV
Reaction energy: -1.17 eV